Isomers, calculated energies in kcal/mol (electronic energies, gas phase; best shapes found; ±0.6 kcal/mol)

isomer,energy
BN1CC(N)OC1=O,0.0
[BH3-]N(C#[O+])CC(N)=O,33.1
NC1(O)[BH2-]N(C#[O+])C1,50.2

---

isomer,energy
COc1c(S)c[nH]c1S,0.0
COC1=C(S)C=NC1S,12.3
COc1cn(S)cc1S,13.6
COC1C(S)=CN=C1S,15.4
COC1(S)C=NC=C1S,17.7
COC1=C(S)C=[NH+]C1[S-],22.6
C[SH+]C1=C([O-])C(S)N=C1,27.1
COC1=C(S)CN2SC12,32.2